Computed barriers and reaction energies (gas phase, no zero-point energy; products apart; closed-shell steps only)

C=C[CH:4]1C[CH2:1][N:2]=[N:3]1>>C=C[CH:4]1C[CH2:1]1.[N:2]#[N:3]
broken C1–N2, N3–C4; formed C1–C4
barrier 151 ± 9 kJ/mol   ΔE -122 ± 2 kJ/mol

C1C([CH:3]=[CH2:4])[N:2]=N[CH2:1]1>>C1[C@@H]2[N:2](N=[CH:1]1)[C@@H:3]2[CH3:4]
broken C1–H5; formed N2–C3, C4–H5
barrier 198 ± 2 kJ/mol   ΔE 38 ± 2 kJ/mol

C=C[CH:3]1N=[N:2][CH2:1][CH2:4]1>>C=C[CH-:3][N+]#[N:2].[CH2:1]=[CH2:4]
broken C1–N2, C3–C4
barrier 206 ± 2 kJ/mol   ΔE 143 ± 2 kJ/mol

C1C[CH:2]([CH:3]=[CH2:4])N=[N:1]1>>C1C[CH:2]=N[NH:1]1.[CH:3]#[CH:4]
broken C2–C3, C4–H5; formed N1–H5
barrier 304 ± 2 kJ/mol   ΔE 157 ± 2 kJ/mol

FC(F)(F)c1ccc([CH:2]2CCN=[N:1]2)cc1>>FC(F)(F)c1ccc([C-:2]2CCN=[NH+:1]2)cc1
broken C2–H3; formed N1–H3
barrier 264 ± 4 kJ/mol   ΔE 63 ± 4 kJ/mol